Isomers by computed energy, kJ/mol (electronic energies, gas phase; best shapes found; ±2 kJ/mol)

C/C(F)=C(\O)C=O < C/C(F)=C(/O)C=O < O=C1[C@H](F)C[C@@H]1O < C=C(F)/C(O)=C\O < OC1=C(F)CC1O
0, 3, 55, 63, 98

C=C1CC(=O)C=NN1 < O=C1C[C@@H]2CN=N[C@H]12 < C=CCC(=O)C=[N+]=[N-] < O=C1C=NN2CC2C1 < C=CC/N=N\C=C=O < C=CC[N+](=[N-])C=C=O
0, 50, 58, 102, 172, 258

CC#C/C=C/C/C=C(/O)F < CC#CCC1C/C1=C(\O)F < C/C=C1\C[C@@H]2C=C2[C@@]1(O)F
0, 81, 84

C=C1CNB(C)CC(=O)O1 < CB(C=C=O)NCC(C)=O < C=C=CNB(C)CC(=O)O < C=C(O)CNB(C)C=C=O < C=C1CNB(C)C=C(O)O1 < CB1CC(=O)OC2(C)CN12
0, 21, 63, 65, 68, 72